[R]CC(=O)C(=O)CSC ([1,3] hydrogen shift): calculated barriers against R (gas phase, no zero-point energy; closed-shell steps only; lowest routes found; ±0.7 kcal/mol)

R = formyl: CSCC(=O)C(=O)CC=O → CSCC(=O)/C(O)=C\C=O

| R | barrier relative to R = H (kcal/mol) | reaction energy (kcal/mol) |
|---|---|---|
| formyl | -8.6 | +4.6 |
| carboxy | -7.9 | +5.5 |
| chloro | -2.7 | +7.1 |
| trifluoromethoxy | -1.6 | +3.4 |
| H | 0.0 | +6.8 |
(R = H: 73.7 kcal/mol)